Isomers by computed energy, eV (electronic energies, gas phase; best shapes found)

isomer,energy
NCBc1cccs1,0.00
C=[NH+][BH2-]c1cccs1,0.15 ± 0.02
[NH3+]C/B=C1\[CH-]C=CS1,3.32 ± 0.09

isomer,energy
COC/C(CN)=N/O,0.00
COCC(CN)N=O,0.73 ± 0.02
COCC(C=[NH2+])N[O-],1.54 ± 0.02

isomer,energy
C=CC1(N)CCSC1,0.00
NC/C=C1/CCSC1,0.11 ± 0.02
C=C(/C=C\N)CCS,0.51 ± 0.02
C1C[C@@H]([C@H]2CN2)CS1,0.52 ± 0.02
C=C(CC=S)CCN,0.86 ± 0.02
[NH3+]C/[C-]=C1/CCSC1,3.07 ± 0.02

isomer,energy
CC1=C(C)N(N)CC1=O,0.00
C[C@@H]1C(=O)CN2N[C@@]12C,0.56 ± 0.03
CC(=O)/C(C)=C(/C)N=N,0.76 ± 0.03
C=C1C(C)=C([O-])C[NH+]1N,1.66 ± 0.03
CC(=N\N)/C(C)=C1\CO1,1.91 ± 0.03